Calculated reaction energies (electronic energies, gas phase; reactants and products apart)

From C[C@H]1C[C@]12C=C(O)O2

| product | reaction energy (kcal/mol) |
|---|---|
| CC1C/C1=C/C(=O)O | -36 ± 1 |
| C[C@H]1C[C@]1(O)C=C=O | -20 ± 1 |
| CCCC1=CC(=O)O1 | -32 ± 1 |

From CC(O)C(=S)Br.CC1=CC12CN2

| product | reaction energy (kcal/mol) |
|---|---|
| C=C1[C@H]([C@@](S)(Br)[C@H](C)O)[C@@]12CN2 | -32 ± 1 |
| C[C@H]1[C@H](O[C@@H](C)C(=S)Br)[C@@]12CN2 | -35 ± 1 |

From O=C1/C(=C2/CCS2)CC1(O)F

| product | reaction energy (kcal/mol) |
|---|---|
| F.O=C1C/C(=C2\CCS2)C1=O | 10 ± 1 |

From COC#CC1=CC(N)(F)C1

| product | reaction energy (kcal/mol) |
|---|---|
| C=C(C#COC)/C=C(\N)F | -8 ± 1 |
| COC#CC1=CC(=N)C1.F | 11 ± 1 |
| C=C(C#COC)CC(=N)F | -12 ± 1 |
| COC1=C=C(/C=C(/N)F)C1 | 58 ± 2 |